Computed reactions and their energies (gas phase, no zero-point energy; products apart; ±0.6 kcal/mol)

reactant: C[C@H]1C=[N:1][C@@H:2]([OH:3])CO1
product: CC(C=[NH:1])OC[CH:2]=[O:3]
bonds: broken N1–C2, O3–H4; formed N1–H4
reaction energy: +12.3 kcal/mol

reactant: C[C@H:1]1C=N[C@@H:2](O)[CH2:3][O:4]1
product: C/[CH:1]=C\N=[CH:2]/O.[CH2:3]=[O:4]
bonds: broken C1–O4, C2–C3
reaction energy: +22.7 kcal/mol

reactant: O[C@H]1C[O:3][C@@H:2]([CH3:1])C=N1
product: OC(C[OH:3])/N=C\[CH:2]=[CH2:1]
bonds: broken C1–H4, C2–O3; formed O3–H4
reaction energy: +10.5 kcal/mol

reactant: C[C@H]1C=N[C@@H:1]([OH:2])[CH2:3]O1
product: CC1C=N[CH:1]=[CH:3]O1.[OH2:2]
bonds: broken C1–O2, C3–H4; formed O2–H4
reaction energy: +11.7 kcal/mol

reactant: C[C@H]1C=N[C@@H:1](O)[CH2:2][O:3]1
product: CC(/C=N\[C:1](O)=[CH2:2])[OH:3]
bonds: broken C1–H4, C2–O3; formed O3–H4
reaction energy: +9.5 kcal/mol

reactant: C[C@@H]1OC[C@H](O)[N:2]=[CH:1]1
product: C[C@@H]1OC[C@H](O)[NH:2][C:1]1
bonds: broken C1–H3; formed N2–H3
reaction energy: +31.9 kcal/mol